Loss of methylamine, calculated (gas phase, electronic energies; products apart; closed-shell steps only; machine-learned potential)

reaction energy, barrier in kcal/mol
NCC(O)C(=O)NN → CN.NNC(=O)C=O: 24.0 ± 0.6, 94.4 ± 0.6
CCC(S)(/C=C/N)NC → CC/C(S)=C\C=N.CN: 13.9 ± 0.6, 66.4 ± 0.6
CN[C@@H](O)[C@@](C)(N)C(=N)S → CC(N)(C=O)C(=N)S.CN: 17.6 ± 0.7, 41.0 ± 0.7
CNC(O)C(=S)OCCO → CN.O=CC(=S)OCCO: 21.4 ± 0.7, 42.4 ± 0.7
CNC#CC(C)(O)NC → CN.CNC#CC(C)=O: 6.1 ± 0.6, 38.6 ± 0.6
CNC(O)N(N)S → CN.NN(S)C=O: 2.2 ± 0.5, 36.0 ± 0.5
CNOC(C)(C)CN → CC(=O)C(C)N.CN: -28.6 ± 0.6, 64.2 ± 2.1
NCC(=O)NO → CN.O=C=[NH+][O-]: 69.5 ± 0.4, 82.5 ± 0.4